Addition, calculated (gas phase, no zero-point energy; relative to the pair in contact; closed-shell steps only; ±0.6 kcal/mol)

barrier, reaction energy in kcal/mol
C/C=C1\C=CC=[S+]1.O>>CCC1=[S+]C=CC1O  50.4  +17.3
CO.[C-]#CCF>>CO/C=[C-]\CF  21.4  +8.3
C/C=C1\C=CC=[S+]1.O>>CC(O)c1ccc[sH+]1  31.0  +21.2
C/C=C1\C=CC=[S+]1.O>>CCC1=[S+]C(O)C=C1  60.2  +7.6